Dissociation, calculated (gas phase, no zero-point energy; products in contact; from a machine-learned potential)

(reaction energy, barrier; kJ/mol)
COON(CN)/C(O)=C/N>>C[O-].N/C=C(\O)[N+](=O)CN  -9 ± 9  22 ± 3
[O+]#CCc1ccc(F)cc1>>[C-]#[O+].[CH2+]c1ccc(F)cc1  33 ± 3  63 ± 3
[O+]#CCc1cccs1>>C=C1C=CC=[S+]1.[C-]#[O+]  -4 ± 2  45 ± 2
[O+]#CCc1ccccc1>>[C-]#[O+].[CH2+]c1ccccc1  48 ± 2  70 ± 2
[O+]#CCCO>>C=C=O.C=[OH+]  136 ± 1  176 ± 1
CS(=O)CC#[O+]>>C=C=O.C[S+]=O  74 ± 2  130 ± 2